Lowest calculated barriers found (electronic energies, gas phase; from a machine-learned potential, ±0.8 kcal/mol)

reaction, reaction energy, barrier (kcal/mol)
C/N=C(/CCl)Cc1ccco1 -> C=N[C@@]1(CCl)C[C@@]12CC=CO2 | 27.6 | 53.9
C/N=C(/CCl)Cc1ccco1 -> C/N=C1\C[C@@]2(C=CCO2)[C@@H]1Cl | 23.9 | 72.5